Easiest reactions found, calculated (electronic energies, gas phase; reactants and products apart; from a machine-learned potential)

# CSC(C)N.N#COC1CO1
  CS[C@H](C)NC(=N)O[C@@H]1CO1   barrier 37.5 ± 0.8 kcal/mol; ΔE = -32.9 ± 0.8 kcal/mol  (addition)
  C=C=O.CSC(C)N.N=C=O   barrier 49.0 ± 2.1 kcal/mol; ΔE = -33.7 ± 0.8 kcal/mol  (loss of isocyanic acid)

---

# CO.COC(=O)/C=C/CC(C)=O
  COC(=O)CC(CC(C)=O)OC   barrier 38.4 ± 0.5 kcal/mol; ΔE = -17.4 ± 0.5 kcal/mol  (addition)
  COC(O)(/C=C/CC(C)=O)OC   barrier 39.5 ± 0.5 kcal/mol; ΔE = 4.1 ± 0.5 kcal/mol  (addition)
  C=CCC(C)=O.COC(=O)OC   barrier 80.6 ± 0.5 kcal/mol; ΔE = -3.3 ± 0.5 kcal/mol